Loss of propene, calculated barrier and reaction energy (gas phase, no zero-point energy; products apart; closed-shell steps only; machine-learned potential, ±0.6 kcal/mol)

barrier, reaction energy in kcal/mol
CSN(C#CN)C(C)C | C=CC.CSN=C=CN | 47.8 | 9.1
CC(C)C(C)(C)C#CO | C=CC.CC(C)=C=CO | 56.4 | 14.9
CCCC(Cl)C(C)=O | C/C(O)=C/Cl.C=CC | 65.2 | 32.0
C=C(C)/C(=C(\O)S)C(C)C | C=CC.CC(C)=C=C(O)S | 69.8 | 38.3
CCCN(C)C(C=O)OC | C=CC.CNC(C=O)OC | 76.5 | 19.1
C=C(C)N(C)CCC | C=C(C)NC.C=CC | 80.2 | 17.4